Computed activation energies (gas phase, electronic energies; relative to separate molecules; from a machine-learned potential)

product, barrier (eV)

From F[C@H]1O[C@H]2P[C@@H]12
O=CP/C=C\F	1.82 ± 0.09
O[C@H](F)[C@H]1C=P1	2.03 ± 0.02
FPC1C=CO1	2.58 ± 0.02

---

From CC[C@]1(C)C[C@@H](C)S1
C=C(CC)CC(C)S	2.36 ± 0.09
C/C=C(/C)CC(C)S	2.56 ± 0.09
C=CCC(C)(S)CC	2.63 ± 0.09

---

From C/N=C1N=CC\1=N/F.C=C(C)C(O)=S
C=C(C)C(=O)SC(=N\C)/C(C=N)=N/F	1.18 ± 0.04

---

From C=C1C(=O)CCCC1=C=N
N=C1CC2=C1CCCC2=O	1.32 ± 0.03
C=C1C(=O)CCCC12C=N2	2.67 ± 0.03
C=CCC(=C=N)C(=C)C=O	3.62 ± 0.03
CC1=C([O-])CCC=C1C#[NH+]	3.87 ± 0.09

---

From C/C=C1/SC=C1Cl
CC=C=C(Cl)C=S	1.42 ± 0.02
C=CC1=C(Cl)CS1	3.33 ± 0.02

---

From C=NCP(C)C=N
C=NCN/C=P/C	1.24 ± 0.02
C=NCN/C=P\C	1.47 ± 0.02
C=NC.C=PC=N	1.92 ± 0.02
C=NC.CP=C=N	2.13 ± 0.02
CP1C=NCC1N	2.22 ± 0.02
C=NCC1NP1C	2.44 ± 0.09